Computed reactions and barriers (gas phase, no zero-point energy; reactants and products apart; closed-shell steps only; from a machine-learned potential)

CC(=O)OCO[S:1](C)(=O)=[O:2].N[OH:3]>>CC(=O)OCO[S:1](C)(=O)([OH:2])[O:3]N
broken O3–H4; formed S1–O3, O2–H4
activation energy 2.10 ± 0.04 eV; ΔE +1.79 ± 0.04 eV

CC(=O)OCO[S:1](C)(=O)=[O:2].O[NH2:3]>>CC(=O)OCO[S:1](C)(=O)([OH:2])[NH:3]O
broken N3–H4; formed S1–N3, O2–H4
activation energy 2.24 ± 0.04 eV; ΔE +1.86 ± 0.04 eV

CC(=O)OCOS(C)(=O)=O.[NH2:1][OH:2]>>CC(=O)OCOS(C)(=O)=O.[NH3+:1][O-:2]
broken O2–H3; formed N1–H3
activation energy 2.45 ± 0.04 eV; ΔE +1.06 ± 0.04 eV

CC(=O)OCO[S:1](C)(=O)=[O:2].c1c[nH:3]cn1>>CC(=O)OCO[S:1](C)(=O)([OH:2])[n:3]1ccnc1
broken N3–H4; formed S1–N3, O2–H4
activation energy 2.36 ± 0.05 eV; ΔE +2.04 ± 0.05 eV

CC(=O)OCOS(C)(=O)=O.c1nc[nH:2][cH:1]1>>C1=NC=[N:2][CH2:1]1.CC(=O)OCOS(C)(=O)=O
broken N2–H3; formed C1–H3
activation energy 2.40 ± 0.05 eV; ΔE +0.71 ± 0.05 eV

CC(=O)OCOS(=O)(=O)[CH3:1].c1n[cH:3][nH][cH:2]1>>CC(=O)OCOS(=O)(=O)[CH2:1][CH:3]1N=C[CH2:2]N1
broken C1–H4; formed C1–C3, H4–C2
activation energy 2.58 ± 0.05 eV; ΔE +0.21 ± 0.05 eV

CC(=O)OCOS(=O)([CH3:1])=[O:2].c1n[cH:4][cH:3][nH]1>>CC(=O)OCOS(=O)(=[CH2:1])[O:2][CH:4]1N=CN[CH2:3]1
broken C1–H5; formed O2–C4, H5–C3
activation energy 2.88 ± 0.05 eV; ΔE +2.32 ± 0.05 eV

C[S:1](=O)(OCS)=[O:2].c1c[nH:3]cn1>>C[S:1](=O)(OCS)([OH:2])[n:3]1ccnc1
broken N3–H4; formed S1–N3, O2–H4
activation energy 2.29 ± 0.04 eV; ΔE +2.02 ± 0.04 eV

O=S(OCS)([CH3:1])=[O:2].c1n[cH:4][cH:3][nH]1>>O=S(OCS)(=[CH2:1])[O:2][CH:3]1NC=N[CH2:4]1
broken C1–H5; formed O2–C3, H5–C4
activation energy 2.77 ± 0.04 eV; ΔE +2.12 ± 0.04 eV

C[S:1](=O)(OCS)=[O:2].c1n[cH:4][nH][cH:3]1>>C[S:1]1(=O)(OCS)[O:2][CH:4]2N=C[CH:3]1N2
formed S1–C3, O2–C4
activation energy 3.31 ± 0.04 eV; ΔE +2.86 ± 0.04 eV

CC(C=[CH2:4])=[CH2:3].C[S:1](=O)(OCS)=[O:2]>>CC1=C[CH2:4][O:2][S:1](C)(=O)(OCS)[CH2:3]1
formed S1–C3, O2–C4
activation energy 2.90 ± 0.04 eV; ΔE +1.63 ± 0.04 eV

C=CC(=[CH2:3])[CH3:4].C[S:1](=O)(OCS)=[O:2]>>C=CC([CH2:3][S:1](C)(=O)(OCS)[OH:2])=[CH2:4]
broken C4–H5; formed S1–C3, O2–H5
activation energy 3.55 ± 0.04 eV; ΔE +2.59 ± 0.04 eV

CS(=O)(=O)OCN[C:1](C)=[O:2].C[SH:3]>>CS(=O)(=O)OCN[C:1](C)([OH:2])[S:3]C
broken S3–H4; formed C1–S3, O2–H4
activation energy 1.71 ± 0.04 eV; ΔE +0.06 ± 0.04 eV

CC(=O)NCO[S:1](C)(=O)=[O:2].C[SH:3]>>CC(=O)NCO[S:1](C)(=O)([OH:2])[S:3]C
broken S3–H4; formed S1–S3, O2–H4
activation energy 1.99 ± 0.04 eV; ΔE +1.83 ± 0.04 eV

CO[S:1](C)(=O)=[O:2].C[OH:3]>>CO[S:1](C)(=O)([OH:2])[O:3]C
broken O3–H4; formed S1–O3, O2–H4
activation energy 1.80 ± 0.02 eV; ΔE +1.57 ± 0.02 eV

CS(=O)(=O)[O:2][CH3:1].C[OH:3]>>CS(=O)(=O)[OH:2].C[O:3][CH3:1]
broken C1–O2, O3–H4; formed C1–O3, O2–H4
activation energy 2.41 ± 0.02 eV; ΔE -0.03 ± 0.02 eV

CO[S:1](=O)([CH3:2])=[O:3].C[OH:4]>>CO[S:1](=O)[OH:3].C[O:4][CH3:2]
broken S1–C2, O4–H5; formed C2–O4, O3–H5
activation energy 3.28 ± 0.03 eV; ΔE +0.63 ± 0.02 eV

CO[S:1](C)(=O)=[O:2].O[CH3:3]>>CO[S:1](C)(=O)([OH:2])[CH2:3]O
broken C3–H4; formed S1–C3, O2–H4
activation energy 3.54 ± 0.03 eV; ΔE +1.62 ± 0.03 eV

CO[S:1](=O)(=O)[CH3:2].C[OH:3]>>CO[S:1](=O)(=O)[O:3]C.[CH4:2]
broken S1–C2, O3–H4; formed S1–O3, C2–H4
activation energy 4.01 ± 0.02 eV; ΔE -0.26 ± 0.02 eV

CS(=O)(=O)OC[C:1](N)=[O:2].C[OH:3]>>CS(=O)(=O)OC[C:1](N)([OH:2])[O:3]C
broken O3–H4; formed C1–O3, O2–H4
activation energy 1.82 ± 0.03 eV; ΔE 0.00 ± 0.03 eV

C[OH:3].C[S:1](=O)(OCC(N)=O)=[O:2]>>C[S:1](=O)(OCC(N)=O)([OH:2])[O:3]C
broken O3–H4; formed S1–O3, O2–H4
activation energy 2.17 ± 0.03 eV; ΔE +1.51 ± 0.03 eV

C[OH:3].C[S:1](=O)(OCF)=[O:2]>>C[S:1](=O)(OCF)([OH:2])[O:3]C
broken O3–H4; formed S1–O3, O2–H4
activation energy 1.91 ± 0.03 eV; ΔE +1.56 ± 0.03 eV

CS(=O)(=O)[O:2][CH2:1]F.C[OH:3]>>CS(=O)(=O)[OH:2].C[O:3][CH2:1]F
broken C1–O2, O3–H4; formed C1–O3, O2–H4
activation energy 2.40 ± 0.03 eV; ΔE -0.17 ± 0.03 eV